Calculated reactions, lowest barriers found (gas phase, electronic energies; products apart; closed-shell steps only; ±0.02 eV)

CNN[C@@H](C)[C@@H](C)N
* C=N.C[C@H](N)[C@@H](C)N, reaction energy -0.24 eV, Ea = 3.00 eV
* C=CC(C)NNC.N, reaction energy +0.78 eV, Ea = 3.28 eV  (loss of ammonia)
* CC=N.CCNNC, reaction energy +0.87 eV, Ea = 4.50 eV